[1,3] hydrogen shift: 10 computed examples (gas phase, no zero-point energy; closed-shell steps only; machine-learned potential, ±2 kJ/mol)

(barrier, reaction energy; kJ/mol)
CCCC(=S)C(C)O | CCC/C(S)=C(/C)O | 251 | 4
NC1=C/C(=C(/O)Cl)C1 | N=C1CC(=C(O)Cl)C1 | 343 | -2
C=C1NCC/C1=N/N | C=C1NCC=C1NN | 308 | 22
C=C(C)NC(=S)CCC | C=C(C)/N=C(/S)CCC | 157 | 38
C=C(S)NC(=O)CC | CCC(=O)/N=C(/C)S | 258 | -11
CC1=C(O)N(C)C=CN1 | CC1=C([O-])[NH+](C)C=CN1 | 152 | 61
O=C(S[SiH3])[SiH](F)S | O/C(S[SiH3])=[Si](/F)S | 247 | 169
CC(C)=C=C(N)CO | CC(C)=CC(=N)CO | 219 | -68
C=C1CC1C(=O)NN | C=C1C/C1=C(/O)NN | 281 | 132
CN1C(=O)[C@@H]2C[C@H]1CO2 | CN1C(O)=C2CC1CO2 | 346 | 286